[4+2] cycloaddition, calculated barrier (electronic energies, gas phase; relative to separate molecules; ±0.8 kcal/mol)

(barrier; kcal/mol)
N=C1OC(=O)C1=O.S=C/C(Br)=C\Cl | O=C1O[C@]2(NSC=C(Br)[C@@H]2Cl)C1=O | 11.5
N=C1CC1=C=O.O=COCBr | O=C1OC(OCBr)NC2=C1C2 | 13.7
C1=CC2=CN2C1.N[C@H](F)[C@H]1C=N1 | N[C@H](F)[C@H]1[C@@H]2[C@H]3C=C4[C@H](N4C3)N21 | 16.6
C=C/C=N/CP.C=C=C(Br)SC | C=C1CC=CN(CP)C1(Br)SC | 17.5
C1=CCSCC1.FC1=CN=CC1 | F[C@]12C=N[C@H](C1)[C@@H]1CCSC[C@@H]12 | 17.9
C=C(P)C#CBr.C[SiH2]C(C)=N | C[SiH2]C1(C)NCC(P)=C=C1Br | 21.9